Calculated start, saddle point and product (gas phase, electronic energies; ±0.6 kcal/mol)

N#CC1=NN2CC2C1 → N#CC1=CCCN=N1

Reactant (Å):
N -1.822 -0.190 3.184
C -1.326 -0.303 2.145
C -0.637 -0.394 0.891
N -1.187 -0.968 -0.115
N -0.291 -0.939 -1.226
C -0.197 0.453 -1.721
C 0.855 -0.065 -0.822
C 0.733 0.191 0.656
H -0.926 1.141 -1.316
H 0.002 0.536 -2.778
H 1.810 -0.352 -1.234
H 1.490 -0.344 1.228
H 0.771 1.242 0.943

Transition state (Å), 45.4 kcal/mol above it:
N -1.454 -0.248 3.381
C -1.070 -0.263 2.287
C -0.584 -0.207 0.952
N -1.025 -1.146 0.055
N -0.712 -1.066 -1.161
C -0.259 0.323 -1.587
C 0.918 0.593 -0.778
C 0.666 0.402 0.634
H -1.070 1.001 -1.288
H -0.097 0.314 -2.657
H 1.918 0.754 -1.152
H 1.279 -0.516 0.134
H 1.294 0.836 1.399

Product (Å), at -7.4 kcal/mol:
N -1.539 -0.150 3.454
C -1.087 -0.202 2.390
C -0.530 -0.230 1.071
N -1.188 -1.140 0.168
N -1.011 -1.014 -1.059
C -0.189 0.127 -1.530
C 1.044 0.332 -0.680
C 0.602 0.407 0.744
H -0.831 1.012 -1.480
H 0.046 -0.071 -2.571
H 1.551 1.251 -0.970
H 1.760 -0.485 -0.810
H 1.175 0.937 1.492

Bond lengths, start to saddle to product (Å; atoms in order): N5–C7 1.50, 2.36, 2.49; C8–H12 1.09, 1.21, 2.13; C7–H12 2.17, 1.48, 1.09


N=NC(=C=NO)SN → N#N.NSC#CNO (loss of nitrogen)

Reactant (Å):
N 2.157 0.151 0.803
N 1.071 0.001 1.389
C -0.137 0.154 0.628
C -0.253 1.133 -0.252
N -0.442 2.212 -0.820
O -0.069 2.229 -2.177
S -1.476 -0.896 1.022
N -0.740 -2.403 0.767
H 2.011 0.330 -0.211
H -0.296 3.127 -2.431
H -0.688 -2.940 1.618
H -1.205 -2.923 0.038

Transition state (Å), 10.5 kcal/mol above it:
N 1.839 0.711 0.613
N 1.092 -0.146 0.915
C -0.536 -0.041 0.293
C -0.551 0.947 -0.533
N 0.174 1.953 -0.850
O 0.570 1.948 -2.213
S -1.665 -0.986 1.162
N -0.949 -2.516 1.011
H 1.371 1.493 -0.083
H 0.842 2.860 -2.347
H -0.714 -2.901 1.913
H -1.541 -3.147 0.492

Product (Å), at -45.9 kcal/mol:
N 2.425 0.204 1.096
N 2.342 -0.671 1.754
C -0.982 0.153 0.235
C -0.315 1.004 -0.321
N 0.403 1.991 -0.874
O 0.396 1.953 -2.308
S -1.958 -0.934 1.038
N -1.116 -2.408 0.834
H 1.373 1.986 -0.593
H -0.077 2.759 -2.534
H -0.878 -2.799 1.734
H -1.680 -3.062 0.312

Changing bonds at start, saddle and product (Å; atoms numbered as listed): N1–H9 1.04, 1.15, 2.67; N2–C3 1.44, 1.75, 3.74; N5–H9 3.15, 1.49, 1.01


C=C/C=C/OC=N → N=COC1C=CC1 (ring closure (ring of 4))

Reactant (Å):
C -0.566 2.182 1.464
C 0.166 2.175 0.346
C 0.161 1.105 -0.651
C 0.043 -0.180 -0.320
O -0.019 -1.129 -1.318
C 0.118 -2.423 -0.957
N 0.336 -2.799 0.229
H -0.485 2.988 2.178
H -1.265 1.386 1.684
H 0.813 3.020 0.140
H 0.282 1.366 -1.694
H -0.005 -0.558 0.689
H 0.011 -3.051 -1.835
H 0.397 -3.810 0.262

Transition state (Å), 37.6 kcal/mol above it:
C -0.557 1.535 0.968
C 0.270 2.209 0.026
C 0.542 1.281 -0.949
C 0.304 0.053 -0.280
O -0.256 -0.985 -1.002
C -0.264 -2.215 -0.438
N 0.193 -2.454 0.715
H -0.506 1.729 2.035
H -1.501 1.142 0.623
H 0.682 3.204 0.137
H 0.824 1.400 -1.985
H 0.902 -0.265 0.557
H -0.723 -2.922 -1.122
H 0.077 -3.437 0.931

Product (Å), at 7.2 kcal/mol:
C -0.238 1.022 0.746
C 0.256 2.142 -0.148
C 0.860 1.326 -1.023
C 0.540 0.091 -0.226
O -0.245 -0.855 -0.957
C -0.636 -1.926 -0.258
N -0.362 -2.091 0.968
H 0.106 1.016 1.779
H -1.312 0.849 0.717
H 0.178 3.218 -0.077
H 1.419 1.473 -1.935
H 1.381 -0.424 0.233
H -1.207 -2.598 -0.892
H -0.752 -2.969 1.291

Bond lengths, start to saddle to product (Å; atoms in order): C1–C4 3.02, 2.12, 1.56